Calculated reactions, lowest barriers found (electronic energies, gas phase; relative to separate molecules; machine-learned potential, ±9 kJ/mol)

Start: C#CNCN=S.NC(Cl)=C=O

| product | barrier (kJ/mol) | reaction energy (kJ/mol) | kind |
|---|---|---|---|
| NC(Cl)(C=O)C=C=NCN=S | 152 | -207 | addition |